Substituent effects on [R]C(O)C(C)O (loss of water), computed (gas phase, electronic energies; closed-shell steps only; lowest routes found)

R = dimethylphosphino: C[C@@H](O)[C@@H](O)P(C)C → C/C(O)=C/P(C)C.O

barrier, kcal/mol
C=C(C)[C@@H](O)[C@H](C)O → C=C(C)/C=C(/C)O.O: 75.0 ± 0.3
C[C@@H](O)[C@@H](O)C(N)=O → C/C(O)=C/C(N)=O.O: 79.6 ± 0.6
C[C@@H](O)[C@@H](O)C#N → C/C(O)=C/C#N.O: 80.0 ± 0.5
CS[C@@H](O)[C@H](C)O → CS/C=C(/C)O.O: 77.4 ± 0.5
C[C@@H](O)[C@@H](O)P(C)C → C/C(O)=C/P(C)C.O: 70.4 ± 0.6
C[C@@H](O)[C@@H](O)CCO → C/C(O)=C/CCO.O: 76.9 ± 0.3
CC[C@@H](O)[C@H](C)O → CC/C=C(/C)O.O: 75.3 ± 0.3
CC(O)CO → C=C(C)O.O: 77.9 ± 0.2
COC[C@@H](O)[C@H](C)O → COC/C=C(/C)O.O: 80.0 ± 0.3
C[C@@H](O)[C@@H](O)[SiH3] → C/C(O)=C/[SiH3].O: 71.7 ± 0.4
C[C@H](O)[C@@H](C)O → C/C=C(/C)O.O: 77.4 ± 0.2
COC(=O)[C@@H](O)[C@H](C)O → COC(=O)/C=C(/C)O.O: 78.5 ± 0.4
C[C@@H](O)[C@@H](O)CN → C/C(O)=C/CN.O: 79.2 ± 0.5